Isomers, calculated energies in kcal/mol (electronic energies, gas phase; best shapes found; from a machine-learned potential, ±0.7 kcal/mol)

N#CC(Br)CCC=O < N=C1OC=CCC1Br < N#CC(Br)C/C=C/O < N#CC(Br)C/C=C\O < N=C1[C@H](Br)C[C@@H]1C=O < OC1CCC(Br)=C=N1
0.0, 2.4, 8.6, 9.1, 17.9, 46.9

CCCCC1=CCCC1Cl < CCCCC1=CCC(Cl)C1 < C=C/C(CCCC)=C(\C)Cl < C=CC(CCCC)C(=C)Cl < CCCC=C=CCCCCl
0.0, 0.9, 16.2, 22.4, 31.6

C/N=C1\[C@@H](S)CN[C@@H]1N < CN1NC[C@@H]2S[C@@]21CN < CN1NCC(S)/C1=C/N
0.0, 17.6, 21.8

OB(O)C1CCCC=C(CF)C1 < C=C[C@@H](CF)C[C@H]1CCOB1O < C=C[C@@H](CF)C[C@@H](C=C)B(O)O
0.0, 11.2, 17.1